Calculated reaction energies (gas phase, electronic energies; products apart; closed-shell steps only; machine-learned potential, ±3 kJ/mol)

reaction, reaction energy (kJ/mol)
CB(C)C[C@@H](C#N)[C@H](C)C=O>>C=CC=O.CB(C)CC=C=N,213
CB(C)C[C@@H](C#N)[C@H](C)C=O>>CB(C)CC(C#N)/C(C)=C\O,32
CB(C)C[C@@H](C#N)[C@H](C)C=O>>CCB(C)N=C=CC(C)C=O,12
CB(C)C[C@@H](C#N)[C@H](C)C=O>>CB1CN[C][C@@H]([C@H](C)C=O)C1,176
CB(C)C[C@@H](C#N)[C@H](C)C=O>>C=CC(C#N)CB(C)C.C=O,139
CB(C)C[C@@H](C#N)[C@H](C)C=O>>CB(C)CC=C=N.CC=C=O,215